Computed reactions and barriers (electronic energies, gas phase; products apart; closed-shell steps only; machine-learned potential)

reactant: O=C(O/C=C\S)[NH:3][C:1](=O)[Cl:2]
product: O=C(O/C=C\S)[N:3]=[C:1]=O.[ClH:2]
bonds: broken C1–Cl2, N3–H4; formed Cl2–H4
barrier: 38.3 ± 0.7 kcal/mol
reaction energy: +12.8 ± 0.7 kcal/mol

reactant: O=C(Cl)[NH:1][C:2](=O)[O:3]/C=C\S
product: O=C(Cl)[N:1]=[C:2]=O.S/C=C\[OH:3]
bonds: broken N1–H4, C2–O3; formed O3–H4
barrier: 55.2 ± 0.7 kcal/mol
reaction energy: +21.8 ± 0.7 kcal/mol

reactant: O=C(Cl)N[C:1](=O)[O:2]/C=C\[SH:3]
product: C(C=[S:3])=[O:2].O=C(Cl)N[CH:1]=O
bonds: broken C1–O2, S3–H4; formed C1–H4
barrier: 61.8 ± 0.7 kcal/mol
reaction energy: +27.2 ± 0.7 kcal/mol

---

reactant: CO[P:3](OC)([c:1]1ccc[o:2]1)=[O:4]
product: CO[P+:3]1(OC)[C:1]([O-:4])=CC=C[O:2]1
bonds: broken C1–O2, P3–O4; formed C1–O4, O2–P3
barrier: 86.3 ± 0.8 kcal/mol
reaction energy: +39.7 ± 0.8 kcal/mol

reactant: COP(=O)(OC)[c:2]1c[cH:1]c[o:3]1
product: COP(=O)(OC)[C:2]1=C[CH:1]1C=[O:3]
bonds: broken C2–O3; formed C1–C2
barrier: 94.5 ± 2.1 kcal/mol
reaction energy: +47.4 ± 0.8 kcal/mol

reactant: COP(=O)(OC)c1c[cH:1][cH:3][o:2]1
product: COP(=O)(OC)C(C=[C:1]=[CH2:3])=[O:2]
bonds: broken C1–H4, O2–C3; formed C3–H4
barrier: 96.7 ± 0.8 kcal/mol
reaction energy: +34.3 ± 0.8 kcal/mol

reactant: CO[P:1](=O)(c1ccco1)[O:2][CH3:3]
product: CO[PH:1](=O)c1ccco1.[O:2]=[CH2:3]
bonds: broken P1–O2, C3–H4; formed P1–H4
barrier: 102.3 ± 0.8 kcal/mol
reaction energy: +45.4 ± 0.8 kcal/mol